Computed reactions and their energies (gas phase, no zero-point energy; ±0.7 kcal/mol)

C=C=C=C1NSCCN1C
→ C=C=CC1=NSCCN1C: energy change -18.9 kcal/mol
→ C=C=C=C1N(C)CC[NH+]1[S-]: energy change 17.9 kcal/mol